Easiest reactions found, calculated (gas phase, electronic energies; products apart, ions in contact; closed-shell steps only; from a machine-learned potential)

reaction, barrier, reaction energy (kcal/mol)
C/C(O)=[O+]/CCC(=O)O>>CC(=O)OCCC(O)=[OH+]  17.1 ± 0.4  +11.2 ± 0.4
C/C(O)=[O+]/CCC(=O)O>>C=CC(=O)O.CC(O)=[OH+]  51.9 ± 0.4  +10.0 ± 0.4
C/C(O)=[O+]/CCC(=O)O>>C=C(O)OCCC(O)=[OH+]  79.2 ± 0.4  +33.5 ± 0.4
C/C(O)=[O+]/CCC(=O)O>>CC/[O+]=C(/C)O.O=C=O  88.1 ± 0.4  -1.9 ± 0.4
CCC(C)=C=C1CN1>>C=C(C#CCN)CC  54.8 ± 0.7  -21.2 ± 0.6
CCC(C)=C=C1CN1>>C/C=C(\C)C#CCN  55.5 ± 0.6  -22.7 ± 0.6
CCC(C)=C=C1CN1>>C/C=C(/C)C#CCN  56.0 ± 0.6  -24.4 ± 0.6
C=CC(F)(S)N=O>>C=CC(F)([S-])[NH+]=O  23.0 ± 0.5  +11.3 ± 0.5
C=CC(F)(S)N=O>>C=CC1(F)SN1O  36.2 ± 2.1  +2.3 ± 0.5
C=CC(F)(S)N=O>>C=CC(=S)N=O.F  50.6 ± 0.5  +9.2 ± 0.5
C=CC(F)(S)N=O>>C[C@H]1S[C@]1(F)N=O  54.3 ± 0.5  -4.5 ± 0.5
C/C=C(\N)N(C=O)OC>>C=O.CC/C(N)=N\C=O  35.6 ± 0.7  -30.2 ± 0.6
C/C=C(\N)N(C=O)OC>>C/C=C(N)/N=C/O.C=O  48.6 ± 0.6  -15.8 ± 0.6
C/C=C(\N)N(C=O)OC>>CO[C@H]1N=C(N)[C@@H](C)O1  49.6 ± 2.1  -43.8 ± 0.6
C/C=C(\N)N(C=O)OC>>CC=C=N.CO/N=C\O  53.5 ± 0.7  +29.6 ± 0.6
CC[SiH2]C(N)C(C)=C=O>>CC[Si@H]1[C@H](N)[C@]1(C)C=O  31.8 ± 0.6  +3.9 ± 0.7
CC[SiH2]C(N)C(C)=C=O>>CC#CO.CC[SiH2]C=N  47.7 ± 0.7  +50.0 ± 0.6
CC[SiH2]C(N)C(C)=C=O>>CC[SiH-][C@H](N)[C@H](C)C#[O+]  60.9 ± 0.6  +47.0 ± 2.1
CC[SiH2]C(N)C(C)=C=O>>CC[SiH2][C@H]1NC(=O)[C@H]1C  62.4 ± 0.6  -16.9 ± 0.6
CC[SiH2]C(N)C(C)=C=O>>CC[SiH2]C1NC(O)=C1C  64.7 ± 0.7  +11.0 ± 0.7
C=C(Br)O/C(C)=C\NC>>C/N=C/[C@]1(C)O[C@@]1(C)Br  41.7 ± 0.7  -5.8 ± 0.6
C=C(Br)O/C(C)=C\NC>>C/N=C/C(C)=O.C=CBr  50.1 ± 2.1  +1.2 ± 0.6
C=C(Br)O/C(C)=C\NC>>C=C=CNC.CC(=O)Br  50.4 ± 0.6  +10.8 ± 0.6
C=C(Br)O/C(C)=C\NC>>C=C(Br)N(C)/C=C(/C)O  53.2 ± 2.1  -8.7 ± 0.6
C=C(Br)O/C(C)=C\NC>>Br.C#CO/C(C)=C\NC  56.0 ± 0.7  +42.4 ± 0.7
C=C(Br)O/C(C)=C\NC>>C/N=C\[C@]1(C)C[C@@H](Br)O1  65.3 ± 2.1  -3.1 ± 0.6
C=C(Br)O/C(C)=C\NC>>C#CBr.CNCC(C)=O  67.7 ± 0.6  +29.4 ± 0.7
C=C(Br)O/C(C)=C\NC>>C=C(O)Br.C=C=CNC  77.5 ± 0.7  +31.9 ± 0.7
C=C1CC=C(Cl)SSC1=C>>C=C1CC(C(=S)Cl)CC1=S  27.0 ± 0.7  -5.8 ± 0.7
C=C1CC=C(Cl)SSC1=C>>C=C1SS[C@]2(Cl)C[C@@]13C[C@H]32  60.7 ± 2.1  +28.1 ± 0.7
C/C=C(/N)CC=S>>C=C[C@]1(N)C[C@@H]1S  33.9 ± 0.5  +11.3 ± 0.5
C/C=C(/N)CC=S>>C=CC1(N)CCS1  40.4 ± 0.5  -0.2 ± 0.5
C/C=C(/N)CC=S>>C=C/C(N)=C\CS  51.0 ± 0.5  -0.5 ± 0.5
C/C=C(/N)CC=S>>C/C=C(N)\C=C\S  57.4 ± 0.5  -2.4 ± 0.5
C/C=C(/N)CC=S>>NC1=CCC(S)C1  58.1 ± 0.5  -16.4 ± 0.5
C=C[C@]1(C)N[C@]1(N)O>>C=CC(C)(N)C(N)=O  33.9 ± 0.6  -33.0 ± 0.6
C=C[C@]1(C)N[C@]1(N)O>>C=CC(C)(N)C(=N)O  38.5 ± 0.6  -19.6 ± 0.6
C[C@H]1OC[C@H](O)[C@H](O)O1>>C[C@H](O)OC[C@H](O)C=O  46.2 ± 0.4  +7.8 ± 0.4
C[C@H]1OC[C@H](O)[C@H](O)O1>>C=COCC(O)C(O)O  67.0 ± 0.4  +17.4 ± 0.4
C[C@H]1OC[C@H](O)[C@H](O)O1>>C=CO[C@@H](O)[C@@H](O)CO  73.9 ± 0.4  +18.5 ± 0.4
C[C@H]1OC[C@H](O)[C@H](O)O1>>C[C@H]1OC=C[C@H](O)O1.O  79.3 ± 0.4  +10.2 ± 0.4
C[C@H]1OC[C@H](O)[C@H](O)O1>>C=C(O)[C@H](O)O[C@@H](C)O  91.0 ± 0.5  +10.7 ± 0.4
C[C@H]1OC[C@H](O)[C@H](O)O1>>CO[C@H](C)O[C@@H](O)C=O  98.7 ± 0.4  +16.9 ± 0.4
C/C(CF)=[O+]/C(C)(C)C>>C.CC(C)=[O+]/C(C)=C/F  69.3 ± 0.6  +20.8 ± 0.6
C[BH2-][O+](C)COC>>CBOC.COC  49.5 ± 0.5  -29.1 ± 0.5
C[BH2-][O+](C)COC>>C.CBOCOC  66.5 ± 0.5  -41.1 ± 0.5
C[BH2-][O+](C)COC>>C.C=O.CBOC  72.9 ± 0.5  -25.4 ± 0.5